Calculated reactions, lowest barriers found (gas phase, electronic energies; products apart; from a machine-learned potential, ±3 kJ/mol)

product, barrier, reaction energy (kJ/mol)

C=C[C@@H](C)[C@@](C)(O)C(C)=S
C/C=C/CS/C(C)=C(\C)O	136	+5
C=C1S[C@@H](C)[C@@H](C)[C@@]1(C)O	182	-66
C/C=C\C.CC(=O)C(C)=S	184	+54
C=C/C(C)=C(\C)C(C)=S.O	308	+53
C=CC(C)C(=C)C(C)=S.O	311	+72
CC(=S)[C@]1(C)OCC[C@H]1C	326	-34
C=CCC.CC(=O)C(C)=S	366	+60
C=CC(C)C(C)=O.CC=S	394	+67